Calculated reactions (gas phase, electronic energies; relative to separate molecules; machine-learned potential)

CC(=O)NCN=C=N.O
→ CC(=O)NC/N=C(/N)O: Ea = 38.6 ± 0.6 kcal/mol  (addition)
→ CC(=O)O.N=C=NCN: Ea = 47.9 ± 0.6 kcal/mol

C=P.NC(=O)C1=CC(=O)NC1=O
→ NC1=C2C(=O)NC(=O)C2CPO1: Ea = 10.7 ± 0.8 kcal/mol  ([4+2] cycloaddition)
→ NC(=O)[C@@]12PC[C@@H]1C(=O)NC2=O: Ea = 29.6 ± 2.2 kcal/mol  ([2+2] cycloaddition)
→ NC1=C2C(=O)NC(=O)C2PCO1: Ea = 37.5 ± 0.8 kcal/mol  ([4+2] cycloaddition)
→ CPOC(=N)C1=CC(=O)NC1=O: Ea = 38.2 ± 0.8 kcal/mol  (addition)

C=C/C=C/OC.O=C1C=C(S)C(=O)N1
→ C=CCC(OC)SC1=CC(=O)NC1=O: Ea = 29.9 ± 1.0 kcal/mol  (addition)
→ C=C=C[C@@H](OC)[C@@]1(S)CC(=O)NC1=O: Ea = 47.4 ± 1.1 kcal/mol  (addition)
→ C=C[C@@H]1[C@@H](OC)OC2=C(S)[C@@H]1C(=O)N2: Ea = 62.9 ± 1.0 kcal/mol  ([4+2] cycloaddition)

C=[N+]=[N-].C[Si](C)(C)CN=C=N
→ C[Si](C)(C)CN1N=NCC1=N: Ea = 22.2 ± 0.8 kcal/mol  ([3+2] cycloaddition)
→ C[Si](C)(C)C/N=C1\N=NCN1: Ea = 30.6 ± 0.8 kcal/mol  ([3+2] cycloaddition)
→ C[Si](C)(C)CN1CN=NC1=N: Ea = 34.9 ± 0.8 kcal/mol  ([3+2] cycloaddition)
→ C=NN(CN=C=N)[Si](C)(C)C: Ea = 41.5 ± 0.8 kcal/mol
→ C#[N+]/N=C(/[NH-])NC[Si](C)(C)C: Ea = 43.5 ± 0.8 kcal/mol  (addition)

N=C=NCc1ccncc1.S
→ N/C(S)=N/Cc1ccncc1: Ea = 26.4 ± 0.8 kcal/mol  (addition)
→ N=C=NCC1=CC=NC(S)C1: Ea = 56.6 ± 0.8 kcal/mol  (addition)
→ N=C=NCC1=CC=NCC1S: Ea = 58.9 ± 0.8 kcal/mol  (addition)
→ N=C=NCC1C=CN(S)C=C1: Ea = 68.5 ± 0.8 kcal/mol  (addition)

N=C=NCC=O.c1cc[nH]c1
→ N#CN(CC=O)C1CC=CN1: Ea = 27.9 ± 0.8 kcal/mol  (addition)
→ N=C=NC[C@@H](O)[C@@H]1C=CN=C1: Ea = 38.7 ± 0.8 kcal/mol  (addition)
→ N=C=NCC(O)n1cccc1: Ea = 45.0 ± 0.8 kcal/mol  (addition)
→ CN=C=N.O=Cn1cccc1: Ea = 78.7 ± 0.8 kcal/mol

CS(=O)C1=CC(=O)NC1=O.O=CO
→ C[S+]1OC(O)OC2C(=O)NC([O-])=C21: Ea = 31.8 ± 0.9 kcal/mol  ([4+2] cycloaddition)
→ C[S+](O)C1=C([O-])NC(=O)C1C(=O)O: Ea = 47.9 ± 0.9 kcal/mol  (addition)

C#[N+][O-].N=C=NCc1ccco1
→ c1coc(C/N=c2/[nH]cno2)c1: Ea = 18.8 ± 0.8 kcal/mol  ([3+2] cycloaddition)